Calculated start, saddle point and product (electronic energies, gas phase; from a machine-learned potential, ±0.8 kcal/mol)

C=C[C@](F)(C#CN)[C@@H](O)NN → C[C@H]1C(=C=N)[C@]1(F)[C@@H](O)NN

Reactant (Å):
C 0.416 2.445 -1.748
C 0.013 1.851 -0.630
C 0.077 0.364 -0.407
F 0.623 -0.241 -1.543
C -1.254 -0.177 -0.155
C -2.356 -0.588 0.114
N -3.581 -1.037 0.461
C 1.019 0.040 0.774
O 0.465 0.528 1.962
N 1.217 -1.397 0.902
N 2.337 -1.802 0.046
H 0.808 1.877 -2.577
H 0.358 3.519 -1.848
H -0.374 2.416 0.206
H -3.645 -2.039 0.542
H -4.336 -0.652 -0.082
H 1.967 0.557 0.608
H -0.434 0.181 2.010
H 1.570 -1.502 1.847
H 2.515 -2.767 0.303
H 1.941 -1.860 -0.885

Transition state (Å), 47.3 kcal/mol above it:
C -1.287 1.581 -1.478
C -0.601 1.269 -0.300
C 0.089 -0.008 -0.014
F 0.493 -0.650 -1.170
C -1.190 -0.531 0.556
C -2.267 -0.604 -0.102
N -3.209 -0.114 -0.810
C 1.250 0.030 0.977
O 0.784 0.526 2.195
N 1.773 -1.315 1.169
N 2.812 -1.569 0.171
H -0.975 1.078 -2.386
H -1.577 2.618 -1.590
H -0.687 1.926 0.556
H -3.519 -0.662 -1.602
H -2.472 0.955 -1.257
H 2.027 0.704 0.609
H -0.044 0.056 2.376
H 2.256 -1.265 2.059
H 3.370 -2.322 0.555
H 2.324 -1.986 -0.613

Product (Å), at 2.4 kcal/mol:
C -0.982 2.036 -1.677
C -0.752 1.383 -0.340
C 0.169 0.201 -0.233
F 0.745 -0.235 -1.400
C -1.272 0.009 -0.079
C -2.261 -0.804 0.093
N -3.187 -1.554 0.384
C 1.103 0.008 0.944
O 0.481 0.402 2.131
N 1.482 -1.398 1.055
N 2.620 -1.656 0.170
H -0.957 1.301 -2.477
H -0.211 2.782 -1.868
H -0.742 2.042 0.522
H -3.656 -2.002 -0.397
H -1.950 2.534 -1.691
H 1.985 0.641 0.809
H -0.349 -0.086 2.192
H 1.861 -1.472 1.993
H 3.012 -2.530 0.501
H 2.208 -1.887 -0.727

Changing bonds at start, saddle and product (Å; atoms numbered as listed): N7-H16 1.01, 1.37, 4.75; C1-H16 5.91, 1.36, 1.09; C2-C5 2.44, 2.08, 1.49